Easiest computed reactions found for FC1CS1, by partner (gas phase, electronic energies; relative to separate molecules; closed-shell steps only; from a machine-learned potential)

| partner | products | barrier (eV) | reaction energy (eV) |
|---|---|---|---|
| hydrogen cyanide | FC1CSC=N1 | 2.21 ± 0.09 | -1.38 ± 0.02 |
| hydrazine | NNCC(F)S | 1.76 ± 0.02 | -0.90 ± 0.02 |
| methanol | COCC(F)S | 1.86 ± 0.02 | -0.69 ± 0.02 |
| methylenetrimethylphosphorane | CP(C)(C)(C)C1(F)CS1 | 0.79 ± 0.03 | -0.23 ± 0.03 |
| hydrogen fluoride | FC(F)CS | 1.93 ± 0.02 | -0.88 ± 0.02 |